Lowest calculated barriers found (electronic energies, gas phase; reactants and products apart; closed-shell steps only; ±3 kJ/mol)

reactant: C=CC/C([SiH3])=C\N=C\CC
product: CC[C@@H]1C[C@H]2C[C@@]2([SiH3])C=N1
barrier: 127 kJ/mol
reaction energy: -52 kJ/mol

reactant: O=C(CC1CCC1)[SiH2]O
product: C=CCCCC(=O)[SiH2]O
barrier: 277 kJ/mol
reaction energy: -14 kJ/mol

reactant: O=C(CC1CCC1)[SiH2]O
product: O[SiH2]/C(O)=C/C1CCC1
barrier: 291 kJ/mol
reaction energy: 21 kJ/mol

reactant: O=C(CC1CCC1)[SiH2]O
product: CCC/C=C/C(=O)[SiH2]O
barrier: 332 kJ/mol
reaction energy: -36 kJ/mol

reactant: COC1(C#CBr)CC1
product: BrC=C=C1CC1.C=O
barrier: 215 kJ/mol
reaction energy: 55 kJ/mol

reactant: COC1(C#CBr)CC1
product: BrC1COC2=C1CC2
barrier: 239 kJ/mol
reaction energy: -122 kJ/mol

reactant: COC1(C#CBr)CC1
product: C=CC(=C=CBr)OC
barrier: 319 kJ/mol
reaction energy: -79 kJ/mol

reactant: C=C(SC)C(C)(C)O
product: C/[S+]=C(/C)C(C)(C)[O-]
barrier: 244 kJ/mol
reaction energy: 229 kJ/mol

reactant: C=C(SC)C(C)(C)O
product: CSC1(C)OC1(C)C
barrier: 248 kJ/mol
reaction energy: 28 kJ/mol

reactant: C=C(SC)C(C)(C)O
product: C=C(C)C(=C)SC.O
barrier: 282 kJ/mol
reaction energy: 44 kJ/mol

reactant: C=C(SC)C(C)(C)O
product: C=[C-][SH+]C.CC(C)=O
barrier: 294 kJ/mol
reaction energy: 318 kJ/mol

reactant: C=C(SC)C(C)(C)O
product: C.C=C(SC)C(C)=O
barrier: 359 kJ/mol
reaction energy: 29 kJ/mol

reactant: C=C(C)SON.CC(Cl)OC=N
product: C=C(CNCOC(C)Cl)SON
barrier: 155 kJ/mol
reaction energy: -13 kJ/mol

reactant: C=C(C)SON.CC(Cl)OC=N
product: C=C(C[C@@H](N)O[C@H](C)Cl)SON
barrier: 157 kJ/mol
reaction energy: -61 kJ/mol

reactant: CC(O)=C=CF.OC/N=C\Br
product: CC(=O)/C(=C/F)C(Br)NCO
barrier: 64 kJ/mol
reaction energy: -211 kJ/mol

reactant: C=C1COCCP(C)O1
product: C=C(C)OP(C)CC=O
barrier: 230 kJ/mol
reaction energy: -21 kJ/mol

reactant: C=C1COCCP(C)O1
product: C/P=C/COCC(C)=O
barrier: 242 kJ/mol
reaction energy: 77 kJ/mol

reactant: C=C1COCCP(C)O1
product: C=PCCOCC(=C)O
barrier: 276 kJ/mol
reaction energy: 127 kJ/mol

reactant: C=C1COCCP(C)O1
product: C=C(O)COC/C=P/C
barrier: 277 kJ/mol
reaction energy: 117 kJ/mol

reactant: C=C1COCCP(C)O1
product: C=CP(C)OC(=C)CO
barrier: 279 kJ/mol
reaction energy: 40 kJ/mol

reactant: C=C1COCCP(C)O1
product: C#CCOCCP(C)O
barrier: 364 kJ/mol
reaction energy: 106 kJ/mol

reactant: C=C1COCCP(C)O1
product: C=C=COCCP(C)O
barrier: 375 kJ/mol
reaction energy: 92 kJ/mol

reactant: C/C(=C/CCF)CSCN
product: C=C(C)CCCF.NC=S
barrier: 178 kJ/mol
reaction energy: 24 kJ/mol